Calculated reaction path (gas phase, no zero-point energy; ±0.8 kcal/mol)

CC(=O)[C@H](C)[C@](O)(Cl)[C@@H](C)S → CC(=O)[C@H](C)C(=O)[C@@H](C)S.Cl (loss of hydrogen chloride)

24
reactant, positions in Å
C 1.233 -2.376 -1.203
C 1.175 -1.814 0.190
O 1.868 -2.257 1.081
C 0.164 -0.718 0.540
C -1.209 -1.368 0.737
C 0.105 0.447 -0.450
O -0.364 -0.007 -1.661
Cl 1.835 1.051 -0.649
C -0.744 1.630 0.060
C -0.305 2.232 1.383
S -0.938 2.893 -1.234
H 0.235 -2.597 -1.576
H 1.661 -1.634 -1.876
H 1.849 -3.270 -1.194
H 0.520 -0.328 1.491
H -1.109 -2.223 1.404
H -1.913 -0.675 1.196
H -1.624 -1.705 -0.209
H -0.558 0.776 -2.198
H -1.757 1.232 0.154
H 0.706 2.625 1.310
H -0.976 3.044 1.652
H -0.330 1.491 2.181
H 0.342 3.287 -1.237

24
transition state, 31 kcal/mol above the reactant
C 1.410 -2.026 -0.834
C 0.878 -1.644 0.511
O 1.378 -1.975 1.555
C -0.446 -0.824 0.604
C -1.625 -1.774 0.329
C -0.490 0.335 -0.312
O -0.557 0.067 -1.546
Cl 1.934 1.435 -1.656
C -0.674 1.715 0.236
C 0.374 2.129 1.272
S -0.977 2.972 -1.024
H 0.615 -2.369 -1.494
H 1.857 -1.138 -1.292
H 2.159 -2.801 -0.707
H -0.492 -0.471 1.631
H -1.567 -2.610 1.023
H -2.571 -1.259 0.487
H -1.599 -2.151 -0.689
H -0.287 0.880 -2.057
H -1.638 1.598 0.756
H 1.310 2.330 0.758
H 0.018 3.027 1.771
H 0.538 1.353 2.018
H 0.316 2.940 -1.450

24
product, 5 kcal/mol relative to the reactant
C 1.438 -1.895 -0.308
C 0.617 -1.474 0.880
O 1.020 -1.589 2.015
C -0.777 -0.875 0.637
C -1.713 -1.925 0.034
C -0.677 0.333 -0.279
O -0.491 0.187 -1.470
Cl 1.871 1.629 -2.911
C -0.731 1.692 0.396
C 0.601 1.929 1.116
S -1.193 3.043 -0.707
H 0.832 -2.356 -1.083
H 1.897 -1.008 -0.749
H 2.220 -2.570 0.026
H -1.132 -0.567 1.618
H -1.713 -2.825 0.645
H -2.730 -1.541 -0.007
H -1.406 -2.178 -0.978
H 0.765 1.082 -2.529
H -1.533 1.658 1.137
H 1.413 1.973 0.390
H 0.562 2.875 1.647
H 0.813 1.132 1.831
H -0.088 3.010 -1.462

Changing bonds at start, saddle and product (Å; atoms numbered as listed): C6–Cl8 1.84, 2.98, 3.89; O7–H19 0.97, 1.00, 1.87; Cl8–H19 2.86, 2.32, 1.29